Computed reactions, easiest found (electronic energies, gas phase; products apart; from a machine-learned potential, ±2 kJ/mol)

Start: CCN/C(F)=C\SC
→ CC/N=C(\F)[CH-][SH+]C: activation energy 158 kJ/mol; ΔE = 146 kJ/mol
→ C=C.CSCC(=N)F: activation energy 228 kJ/mol; ΔE = 61 kJ/mol
→ CCN=C=CSC.F: activation energy 242 kJ/mol; ΔE = 87 kJ/mol
→ C.CC/N=C(\F)C=S: activation energy 252 kJ/mol; ΔE = 55 kJ/mol

* * *

Start: C=CN(C)[SiH2]O
→ C/C=[N+](/C)[SiH2][O-]: activation energy 141 kJ/mol; ΔE = 88 kJ/mol
→ C/C=[N+](\C)[SiH2][O-]: activation energy 202 kJ/mol; ΔE = 87 kJ/mol

* * *

Start: C=C=C=C(CC)CSN
→ C=C.C=CC#CCSN: activation energy 222 kJ/mol; ΔE = 83 kJ/mol
→ CC#C/C(=C/SN)CC: activation energy 251 kJ/mol; ΔE = -57 kJ/mol
→ CC#C/C(=C\C)CSN: activation energy 260 kJ/mol; ΔE = -59 kJ/mol